Calculated reactions (electronic energies, gas phase; ±0.02 eV)

From CCO[SiH2]C(C)F
→ CCO[SiH](F)CC: activation energy 1.87 eV
→ C=C[SiH2]OCC.F: activation energy 2.36 eV
→ C=C.CC(F)[SiH2]O: activation energy 2.93 eV
→ C/C=[SiH]\OCC.F: activation energy 3.28 eV
→ C/C=[SiH]/OCC.F: activation energy 3.29 eV
→ CC(F)[SiH3].CC=O: activation energy 3.31 eV